Easiest computed reactions found for CSC(=O)Cc1ccncc1, by partner (gas phase, electronic energies; reactants and products apart; ±1 kcal/mol)

- formonitrile oxide → C#N.CS(=O)C(=O)Cc1ccncc1 (barrier 49.2 kcal/mol, reaction energy -24.5 kcal/mol)
- hydrogen chloride → CSC(O)(Cl)Cc1ccncc1 (barrier 23.6 kcal/mol, reaction energy 2.0 kcal/mol)
- dimethylamine → CN(C)C(=O)Cc1ccncc1.CS (barrier 24.1 kcal/mol, reaction energy -7.0 kcal/mol)
- furan → CSC(=O)CC1=C[C@@H]2N=C[C@H]1[C@@H]1C=CO[C@@H]12 (barrier 34.0 kcal/mol, reaction energy 6.4 kcal/mol)
- hydrogen cyanide → CSC(=O)CC1=C[C@H]2N=C[C@@H]1C=N2 (barrier 37.7 kcal/mol, reaction energy 14.5 kcal/mol)
- formic acid → CS/C(=C/c1ccncc1)OC(O)O (barrier 42.7 kcal/mol, reaction energy 18.3 kcal/mol)